Calculated reactions, lowest barriers found (gas phase, no zero-point energy; reactants and products apart; closed-shell steps only)

reaction, barrier, reaction energy (kcal/mol)
CN(C)/C=C/CC#N.CP(C)C -> CN(C)C(CCC#N)CP(C)C | 68 ± 1 | -17 ± 1
CN(C)/C=C/CC#N.CP(C)C -> CN(C)/C=C/CC(=N)CP(C)C | 93 ± 1 | -6 ± 1
CN(C)/C=C\F.CP(C)C -> C[NH+](C)[CH-]C(F)CP(C)C | 67 ± 1 | 25 ± 1
CN(C)/C=C\F.CP(C)C -> CN(C)C(CF)CP(C)C | 67 ± 1 | -21 ± 1
CN(C)/C=C\F.CP(C)C -> C[C@H](F)[C@H](N(C)C)P(C)C | 80 ± 2 | -22 ± 1
CN(C)/C=C\F.CP(C)C -> CN(C)C.CP(C)/C=C\F | 93 ± 2 | 2 ± 1
CP(C)C.CS/C=C/N(C)C -> CSC([CH-][NH+](C)C)CP(C)C | 75 ± 1 | 34 ± 1
C=CO.CN(C)/C=C\S -> CN(C)C(C=S)CCO | 30 ± 1 | -17 ± 1